Easiest reactions found, calculated (electronic energies, gas phase)

C#C/C(=C\C=C)C(C)=O

| product | barrier (kcal/mol) | reaction energy (kcal/mol) | kind |
|---|---|---|---|
| CC(=O)C1=C=CCC=C1 | 36.6 ± 0.4 | +10.4 ± 0.4 | ring closure (ring of 6) |
| CC(=O)C1=C=C[C@@H]2C[C@H]12 | 63.7 ± 2.0 | +45.8 ± 2.0 |  |
| C=C1C=C=C(C(C)=O)C1 | 76.1 ± 2.0 | +30.2 ± 2.0 |  |